Calculated reactions (gas phase, electronic energies; products apart; machine-learned potential, ±0.03 eV)

CN[CH:3](/C(C)=[CH:4]/C)[CH2:2]C=[CH2:1]>>CN/[CH:3]=C(\C)[CH:4](C)[CH2:1]C=[CH2:2]
broken C2-C3; formed C1-C4
Ea = 1.94 eV, reaction energy -0.08 eV

C=C[CH2:1][CH:2](/C(C)=C/C)[NH:3]C>>C=C/[CH:1]=[CH:2]/C(C)=C/C.C[NH2:3]
broken C1-H4, C2-N3; formed N3-H4
Ea = 2.68 eV, reaction energy 0.44 eV

C=C[CH2:1][CH:2](/C(C)=C/C)[NH:3]C>>C/C=C(C)/[CH:2]=[N:3]\C.C=C[CH3:1]
broken C1-C2, N3-H4; formed C1-H4
Ea = 4.46 eV, reaction energy 0.81 eV

C=CC[CH:1]([NH:2]C)/[C:3](C)=C/C>>C/C=[CH:3]\C.C=CC/[CH:1]=[N:2]\C
broken C1-C3, N2-H4; formed C3-H4
Ea = 4.56 eV, reaction energy 0.95 eV